Easiest reactions found, calculated (gas phase, electronic energies; relative to the pair in contact; products in contact; ±0.6 kcal/mol)

# CSC1=CC1.[CH2-]C#N
1. CS[C-]1CC1CC#N; ΔE -28.3 kcal/mol; barrier 4.9 kcal/mol
2. CC#N.CSC1=[C-]C1; ΔE -0.6 kcal/mol; barrier 9.1 kcal/mol
3. CSC1(CC#N)[CH-]C1; ΔE -23.0 kcal/mol; barrier 9.8 kcal/mol
4. CCC#N.[S-]C1=CC1; ΔE -43.7 kcal/mol; barrier 13.8 kcal/mol
5. CS/[C-]=C/CCC#N; ΔE -42.4 kcal/mol; barrier 20.0 kcal/mol
6. CC#N.CSC1=C[CH-]1; ΔE 28.0 kcal/mol; barrier 28.8 kcal/mol
7. [CH-]=C(CCC#N)SC; ΔE -32.3 kcal/mol; barrier 35.0 kcal/mol